Easiest reactions found, calculated (electronic energies, gas phase; reactants and products apart; machine-learned potential)

reactant: BC#CC(C)S.C1=NC2=C(C1)C2
product: [BH2-]=C1C([C@@H](C)S)=C2CC#[N+][C@H]1C2
reaction energy: -62 ± 1 kcal/mol
barrier: 4 ± 1 kcal/mol


reactant: CNN(C)C#N.NCS
product: CNN(C)C(=N)SCN
reaction energy: -21 ± 1 kcal/mol
barrier: 32 ± 1 kcal/mol

reactant: CNN(C)C#N.NCS
product: CNN(C)C(=N)NCS
reaction energy: -22 ± 1 kcal/mol
barrier: 54 ± 1 kcal/mol


reactant: C1O[C@@H]1[C@@H]1CS1.[CH2-][S+](C)C
product: C[S+](C)CC[C@H]([O-])[C@@H]1CS1
reaction energy: -32 ± 1 kcal/mol
barrier: 38 ± 1 kcal/mol


reactant: C#CN(C#C)NCO
product: C#CN=C=C.N=CO
reaction energy: -35 ± 1 kcal/mol
barrier: 37 ± 1 kcal/mol

reactant: C#CN(C#C)NCO
product: C#CN(N)C#C.C=O
reaction energy: 19 ± 1 kcal/mol
barrier: 50 ± 1 kcal/mol

reactant: C#CN(C#C)NCO
product: C#CN1[C]COCN1
reaction energy: 2 ± 1 kcal/mol
barrier: 55 ± 1 kcal/mol

reactant: C#CN(C#C)NCO
product: C#CN1NCOC1=C
reaction energy: -35 ± 1 kcal/mol
barrier: 56 ± 1 kcal/mol

reactant: C#CN(C#C)NCO
product: C#CN(C#C)N=C.O
reaction energy: 7 ± 1 kcal/mol
barrier: 58 ± 1 kcal/mol

reactant: C#CN(C#C)NCO
product: OCN[N+]1=C=CC=[C-]1
reaction energy: 22 ± 2 kcal/mol
barrier: 64 ± 2 kcal/mol


reactant: N#C/C=N\C1CO1
product: N#CC1N=CCO1
reaction energy: -24 ± 1 kcal/mol
barrier: 42 ± 1 kcal/mol

reactant: N#C/C=N\C1CO1
product: N#CC/N=C\C=O
reaction energy: -16 ± 1 kcal/mol
barrier: 48 ± 1 kcal/mol

reactant: N#C/C=N\C1CO1
product: N#CC1COC=N1
reaction energy: -33 ± 1 kcal/mol
barrier: 50 ± 2 kcal/mol

reactant: N#C/C=N\C1CO1
product: C1=CN=CCON=1
reaction energy: 55 ± 1 kcal/mol
barrier: 63 ± 2 kcal/mol

reactant: N#C/C=N\C1CO1
product: CC(=O)/N=C\C#N
reaction energy: -32 ± 1 kcal/mol
barrier: 63 ± 2 kcal/mol

reactant: N#C/C=N\C1CO1
product: N=C=C/N=C1\CO1
reaction energy: 28 ± 1 kcal/mol
barrier: 64 ± 1 kcal/mol

reactant: N#C/C=N\C1CO1
product: N#C/C=N/CC=O
reaction energy: -19 ± 1 kcal/mol
barrier: 67 ± 2 kcal/mol


reactant: C=C1CCC(S)N(C)N1C
product: C=C1CCC([S-])[NH+](C)N1C
reaction energy: 20 ± 1 kcal/mol
barrier: 28 ± 1 kcal/mol

reactant: C=C1CCC(S)N(C)N1C
product: C=NC(S)CC/C(C)=N/C
reaction energy: -13 ± 1 kcal/mol
barrier: 41 ± 1 kcal/mol

reactant: C=C1CCC(S)N(C)N1C
product: C/N=C(/C)CC/C(S)=N/C
reaction energy: -20 ± 1 kcal/mol
barrier: 50 ± 1 kcal/mol

reactant: C=C1CCC(S)N(C)N1C
product: C/N=C(\C)CC/C(S)=N\C
reaction energy: -19 ± 1 kcal/mol
barrier: 57 ± 2 kcal/mol

reactant: C=C1CCC(S)N(C)N1C
product: C=NC(S)CCC(=C)NC
reaction energy: -10 ± 1 kcal/mol
barrier: 58 ± 2 kcal/mol